Easiest reactions found, calculated (gas phase, electronic energies; reactants and products apart; closed-shell steps only)

From BrC1=C[C@@H]2C[C@H]12.O=C(Br)C#CO
- O=C=C(C(=O)Br)[C@@H]1[C@@H](Br)[C@H]2C[C@H]21: barrier 4.1 ± 0.8 kcal/mol   reaction energy -78.8 ± 0.8 kcal/mol  (addition)
- O=C=C(C(=O)Br)[C@]1(Br)C[C@@H]2C[C@@H]21: barrier 11.9 ± 0.9 kcal/mol   reaction energy -77.2 ± 0.8 kcal/mol  (addition)
- OC1=C=C(Br)O[C@H]2[C@@H]3C[C@@H]3[C@@]12Br: barrier 18.9 ± 0.8 kcal/mol   reaction energy -24.9 ± 0.9 kcal/mol  ([4+2] cycloaddition)
- C[C@H]1C=C[C@@]1(Br)C(=C=O)C(=O)Br: barrier 30.3 ± 0.8 kcal/mol   reaction energy -81.3 ± 0.8 kcal/mol

---

From C/C(=C\O)[C@@]1(C)CC[C@H]1C
- C=CCC/C(C)=C(/C)CO: barrier 49.1 ± 0.4 kcal/mol   reaction energy 3.4 ± 0.4 kcal/mol

---

From CC[C@@H](C)O[C@H](C)Cl
- C=COC(C)CC.Cl: barrier 38.5 ± 0.6 kcal/mol   reaction energy 21.2 ± 0.6 kcal/mol  (loss of hydrogen chloride)
- CC=O.CCC(C)Cl: barrier 62.1 ± 0.6 kcal/mol   reaction energy 9.0 ± 0.6 kcal/mol  (loss of acetaldehyde)
- C=CCC.CC(O)Cl: barrier 63.5 ± 0.6 kcal/mol   reaction energy 19.7 ± 0.6 kcal/mol
- C=CCl.CCC(C)O: barrier 78.2 ± 0.6 kcal/mol   reaction energy 23.8 ± 0.6 kcal/mol

---

From C=NN1C=C(C)OC1
- C#N.CC1C=NCO1: barrier 31.3 ± 0.6 kcal/mol   reaction energy -17.9 ± 0.6 kcal/mol  (loss of hydrogen cyanide)

---

From CC[C@@H](P)[C@H]1CS[Si@H](O)C1
- CC/C=C1\CS[SiH](O)C1.P: barrier 67.7 ± 0.7 kcal/mol   reaction energy 21.6 ± 0.7 kcal/mol
- CC[C@@H](P)[C@H](C)CS[SiH]=O: barrier 70.2 ± 0.7 kcal/mol   reaction energy 32.0 ± 0.7 kcal/mol
- C=C(C[Si@@H](O)S)[C@H](P)CC: barrier 75.0 ± 0.7 kcal/mol   reaction energy 11.4 ± 0.7 kcal/mol
- CC[C@@H](P)[C@@H](C=S)C[SiH2]O: barrier 75.5 ± 0.7 kcal/mol   reaction energy 44.0 ± 0.7 kcal/mol
- CC.O[Si@@H]1C[C@@H](C=P)CS1: barrier 86.6 ± 2.1 kcal/mol   reaction energy 20.1 ± 0.7 kcal/mol  (loss of ethane)

---

From CSC(O)(C=S)C(=O)F
- C=S.O=C(F)/C(O)=C/S: barrier 32.3 ± 0.6 kcal/mol   reaction energy 16.3 ± 0.6 kcal/mol
- C=S.O=C(F)/C(O)=C\S: barrier 33.8 ± 0.6 kcal/mol   reaction energy 22.1 ± 0.6 kcal/mol
- CSC(=O)C=S.F.[C-]#[O+]: barrier 47.5 ± 0.6 kcal/mol   reaction energy 11.4 ± 0.6 kcal/mol
- C=S.O/C(F)=C(\O)C=S: barrier 50.1 ± 0.7 kcal/mol   reaction energy 38.5 ± 0.6 kcal/mol
- CS.O=C(F)C(=O)C=S: barrier 51.3 ± 0.6 kcal/mol   reaction energy 21.2 ± 0.6 kcal/mol  (loss of methanethiol)